[1,3] shift of a group: 15 computed examples (gas phase, electronic energies; closed-shell steps only; from a machine-learned potential)

(barrier, reaction energy; kcal/mol)
- CC(=C=S)[C@]1([C@@H](C)[SiH3])CO1 → CC1=C(C(C)[SiH3])COC1=S: 31 ± 1, -45 ± 1
- C/C([O-])=C\C(=O)C[Si](C)(C)C → C=C([O-])C(C(C)=O)[Si](C)(C)C: 34 ± 1, +17 ± 1
- C[SiH2]C(O)(C=O)CCS → C[SiH2]O/C=C(/O)CCS: 35 ± 1, -15 ± 1
- CC(=C=S)[C@]1([C@@H](C)[SiH3])CO1 → CC1=C(C(C)[SiH3])OCC1=S: 45 ± 1, -43 ± 1
- C=CC/C(=C/C)SS → C=CCC(=S)C(C)S: 53 ± 2, +2 ± 1
- CC1=CSCN1C → CN1CC1(C)C=S: 54 ± 1, +25 ± 1
- FC1=C2CC[Si@H](P)[C@H]1OC2 → C=C1CC[Si@H](P)[C@H]2O[C@@]12F: 55 ± 1, -27 ± 1
- FC1=CO[C@H](Cl)[C@H]1Br → O=C[C@@]1(F)[C@H](Cl)[C@H]1Br: 55 ± 2, +13 ± 1
- S=C(Cl)N1CC=CN1 → N=CC1CN1C(=S)Cl: 55 ± 2, +7 ± 1
- CC1=C(O)SCC1O → CC1=CCSC1(O)O: 59 ± 1, -3 ± 1
- CSC1(F)C=CCC1 → CSC1C=C(F)CC1: 63 ± 2, +2 ± 1
- SC1=C(S)SCC1 → S=C(S)C1(S)CC1: 65 ± 2, +19 ± 1
- C[C@@H]1C[C@@](C#N)(N=C=O)C1 → CC1CC(=O)N=C(C#N)C1: 75 ± 1, -10 ± 1
- C/C=C(/OC)C(F)S → CC(C)C(=O)C(F)S: 75 ± 1, -21 ± 1
- CC[SiH](N)OC → CC[SiH]([O-])[NH2+]C: 80 ± 1, +22 ± 1